Computed barriers and reaction energies (gas phase, electronic energies; machine-learned potential)

CN(/C(N)=[C:1](\C)N)[SH:2] → C/[N+](=C(\N)[CH:1](C)N)[S-:2] ([1,4] hydrogen shift): broken S2–H3; formed C1–H3; barrier 101 ± 2 kJ/mol, reaction energy -43 ± 2 kJ/mol

C/[C:1](N)=C(/N)[N:2](C)[SH:3] → C[C:1](N)(/C(N)=[N:2]/C)[SH:3] ([1,3] shift of a group): broken N2–S3; formed C1–S3; barrier 127 ± 9 kJ/mol, reaction energy -94 ± 2 kJ/mol

C/C(N)=C(/[NH2:1])[N:2](C)S → C/C(N)=C(/[NH-:1])[NH+:2](C)S ([1,3] hydrogen shift): broken N1–H3; formed N2–H3; barrier 243 ± 3 kJ/mol, reaction energy 212 ± 2 kJ/mol